Computed reactions, easiest found (electronic energies, gas phase; products apart; closed-shell steps only)

C=C1CNCP1

| product | reaction energy (kJ/mol) | barrier (kJ/mol) | kind |
|---|---|---|---|
| C=C1C[NH2+]C[P-]1 | 137 ± 2 | 185 ± 2 | hydrogen shift |
| C1NCP2CC12 | -11 ± 2 | 214 ± 9 |  |
| C=[NH+]CC(=C)[PH-] | 231 ± 9 | 238 ± 9 | ring opening |
| C=NCC(C)=P | 58 ± 2 | 276 ± 2 |  |
| C=C(C)PC=N | 32 ± 2 | 326 ± 9 |  |
| CC1=PCNC1 | -22 ± 2 | 341 ± 9 | [1,3] hydrogen shift |
| C=CPCN=C | 64 ± 2 | 430 ± 2 |  |

COC(C=C(C)C)NS

| product | reaction energy (kJ/mol) | barrier (kJ/mol) | kind |
|---|---|---|---|
| C=O.CC(C)/C=C/NS | 54 ± 3 | 192 ± 3 | loss of formaldehyde |
| CC(C)=C/C=N\S.CO | 35 ± 3 | 214 ± 3 | loss of methanol |
| CO/C=C\C(C)C.N=S | 156 ± 9 | 222 ± 3 |  |
| CC(C)=C/C=N/S.CO | 33 ± 3 | 223 ± 3 | loss of methanol |
| COC1CC(C)(C)SN1 | -79 ± 3 | 250 ± 9 |  |
| CO[C@H]1[C@H](C(C)C)N1S | 56 ± 3 | 307 ± 9 |  |

C=C1CC=NN1ONO

| product | reaction energy (kJ/mol) | barrier (kJ/mol) | kind |
|---|---|---|---|
| CC1=NN=CC1.O=NO | -179 ± 3 | 41 ± 3 |  |

C[SiH]1CCCC1=O

| product | reaction energy (kJ/mol) | barrier (kJ/mol) | kind |
|---|---|---|---|
| C[SiH]1CCC1.[C-]#[O+] | 58 ± 2 | 214 ± 2 | loss of carbon monoxide |
| C[SiH]1CCC=C1O | 13 ± 2 | 290 ± 2 | [1,3] hydrogen shift |
| C=CC[SiH](C)C=O | 89 ± 2 | 291 ± 2 |  |
| C[Si]1=C(O)CCC1 | 131 ± 2 | 307 ± 2 | [1,3] hydrogen shift |
| CCC[Si](C)=C=O | 111 ± 2 | 336 ± 2 |  |

B/N=C(\C)N

| product | reaction energy (kJ/mol) | barrier (kJ/mol) | kind |
|---|---|---|---|
| BNC(C)=N | -67 ± 2 | 133 ± 2 | [1,3] hydrogen shift |

CCCB(C)N

| product | reaction energy (kJ/mol) | barrier (kJ/mol) | kind |
|---|---|---|---|
| CB=N.CCC | 126 ± 2 | 336 ± 2 |  |
| C.CCCB=N | 128 ± 2 | 338 ± 2 | loss of methane |
| C.CCC=BN | 214 ± 2 | 349 ± 2 | loss of methane |
| C=BN.CCC | 216 ± 2 | 352 ± 2 |  |
| C.C=CB(C)N | 84 ± 2 | 394 ± 9 | loss of methane |

COC(C#CO)CF

| product | reaction energy (kJ/mol) | barrier (kJ/mol) | kind |
|---|---|---|---|
| CO.O=C=C=CCF | 2 ± 3 | 183 ± 2 | loss of methanol |
| C=O.OC=C=CCF | 9 ± 2 | 193 ± 2 | loss of formaldehyde |
| COC(C=C=O)CF | -135 ± 2 | 254 ± 2 |  |
| C=C(C#CO)OC.F | 23 ± 2 | 269 ± 2 | loss of hydrogen fluoride |
| COC(F)CC#CO | -48 ± 2 | 337 ± 2 |  |

CC[C@H](C)[C@H]1[SiH2]NCCN1N

| product | reaction energy (kJ/mol) | barrier (kJ/mol) | kind |
|---|---|---|---|
| CCC(C)C1=NCCN[SiH2]1.N | -61 ± 3 | 291 ± 3 | loss of ammonia |
| C=CN(N)[C@H]([SiH2]N)[C@@H](C)CC | 16 ± 3 | 315 ± 4 |  |
| CCC(C)C1[SiH2]NC[CH-][NH+]1N | 215 ± 3 | 351 ± 3 | [1,2] hydrogen shift |

C=C(C#CCS)CCC

| product | reaction energy (kJ/mol) | barrier (kJ/mol) | kind |
|---|---|---|---|
| C=C1CCC/C1=C/CS | -115 ± 3 | 293 ± 9 |  |
| CCCC1C#CCSC1 | 62 ± 3 | 369 ± 3 |  |

C=N/C=C1\CCSC1C

| product | reaction energy (kJ/mol) | barrier (kJ/mol) | kind |
|---|---|---|---|
| C/N=C\C1=CCSC1C | 6 ± 3 | 153 ± 3 | [1,5] hydrogen shift |
| C[C@H]1SCC[C@@]12C=NC2 | 26 ± 3 | 180 ± 3 | ring closure (ring of 4) |
| C=N[C][C@H]1CCS[C@@H]1C | 118 ± 3 | 278 ± 3 | [1,2] hydrogen shift |
| C[N-]/C=C1\CC=[S+]C1C | 203 ± 9 | 294 ± 9 | [1,6] hydrogen shift |
| C=NC/C(=C\C)CC=S | 93 ± 3 | 295 ± 9 |  |
| C[C@H]1SC[C@H]2CN=C[C@H]21 | -78 ± 3 | 316 ± 3 |  |
| C=C/C(=C\N=C)C(C)S | 69 ± 3 | 324 ± 9 |  |
| C/N=C/C1=C(C)SCC1 | -37 ± 3 | 358 ± 3 | [1,5] hydrogen shift |
| C/N=C/[C@]12CCS[C@H]1C2 | 23 ± 3 | 382 ± 3 |  |

CC1=C(SN=S)C1C

| product | reaction energy (kJ/mol) | barrier (kJ/mol) | kind |
|---|---|---|---|
| C[C@H]1C(=S)[C@]1(C)N=S | -51 ± 9 | 123 ± 9 | [1,3] shift of a group |

COCC(O)(F)ON

| product | reaction energy (kJ/mol) | barrier (kJ/mol) | kind |
|---|---|---|---|
| COCC(=O)ON.F | 10 ± 2 | 151 ± 2 | loss of hydrogen fluoride |
| CO/C=C(/F)ON.O | 142 ± 2 | 331 ± 2 | loss of water |
| COC.NOC(=O)F | 36 ± 2 | 383 ± 2 |  |